Calculated barriers (electronic energies, gas phase; closed-shell steps only; machine-learned potential)

reactant: CCC(=C=N)[C@@](C)(F)[C@@H](C)N
product: CC/C(C=N)=C(/C)F.CC=N
barrier: 60 ± 1 kcal/mol

reactant: CCC(=C=N)[C@@](C)(F)[C@@H](C)N
product: C/C(N)=C(\C)F.CCC#CN
barrier: 68 ± 1 kcal/mol

reactant: CCC(=C=N)[C@@](C)(F)[C@@H](C)N
product: C.CCC(=C=N)C(C)(F)C=N
barrier: 88 ± 2 kcal/mol